Computed reactions, easiest found (gas phase, no zero-point energy; reactants and products apart; closed-shell steps only; machine-learned potential)

{
  "reactant": "C=P(C)(C)C.OOCCCl",
  "reactions_kj_mol": [
    {
      "product": "CP(C)(C)(C)OOCCCl",
      "reaction_energy": -126,
      "barrier": -24,
      "error": 3,
      "type": "addition"
    },
    {
      "product": "C.C=P(C)(C)OOCCCl",
      "reaction_energy": -91,
      "barrier": 221,
      "error": 3
    }
  ]
}
{
  "reactant": "C=P(C)(C)C.COO",
  "reactions_kj_mol": [
    {
      "product": "COOP(C)(C)(C)C",
      "reaction_energy": -124,
      "barrier": -24,
      "error": 2,
      "type": "addition"
    },
    {
      "product": "CP(C)(C)(C)OCO",
      "reaction_energy": -362,
      "barrier": 87,
      "error": 2
    }
  ]
}
{
  "reactant": "CC(=O)COO.O=[N+]([O-])O",
  "reactions_kj_mol": [
    {
      "product": "C/C(O)=C/OO.O=[N+]([O-])O",
      "reaction_energy": 35,
      "barrier": 92,
      "error": 3
    },
    {
      "product": "CC(=O)C=O.O.O=[N+]([O-])O",
      "reaction_energy": -221,
      "barrier": 140,
      "error": 3,
      "type": "loss of water"
    }
  ]
}
{
  "reactant": "C=[N+](C)[O-].COc1ccc(COO)cc1",
  "reactions_kj_mol": [
    {
      "product": "C=[N+](C)[O-].COc1ccc(C=O)cc1.O",
      "reaction_energy": -251,
      "barrier": 187,
      "error": 4,
      "type": "loss of water"
    }
  ]
}
{
  "reactant": "C#CCCOO.C=[N+](C)[O-]",
  "reactions_kj_mol": [
    {
      "product": "CN1CC=C(CCOO)O1",
      "reaction_energy": -202,
      "barrier": 54,
      "error": 3,
      "type": "[3+2] cycloaddition"
    },
    {
      "product": "C#CCC[O+]([O-])CN(C)O",
      "reaction_energy": 72,
      "barrier": 91,
      "error": 3,
      "type": "addition"
    }
  ]
}
{
  "reactant": "CCOO.O=[O+][O-]",
  "reactions_kj_mol": [
    {
      "product": "CC(OO)OOO",
      "reaction_energy": -221,
      "barrier": 59,
      "error": 1,
      "type": "addition"
    },
    {
      "product": "OOCCOOO",
      "reaction_energy": -175,
      "barrier": 122,
      "error": 8,
      "type": "addition"
    }
  ]
}
{
  "reactant": "CN(C)COO.O=[O+][O-]",
  "reactions_kj_mol": [
    {
      "product": "CN(C)C=O.OOOO",
      "reaction_energy": -259,
      "barrier": 59,
      "error": 9
    },
    {
      "product": "CN(C)C(OO)OOO",
      "reaction_energy": -209,
      "barrier": 77,
      "error": 9,
      "type": "addition"
    }
  ]
}
{
  "reactant": "NCCOO.O=COO",
  "reactions_kj_mol": [
    {
      "product": "O=CO.[O-][NH2+]CCOO",
      "reaction_energy": -64,
      "barrier": 80,
      "error": 3
    },
    {
      "product": "O=CNCCOO.OO",
      "reaction_energy": -19,
      "barrier": 133,
      "error": 3
    }
  ]
}